Loss of methanol, calculated reaction energy and barrier (gas phase, electronic energies; products apart; closed-shell steps only; from a machine-learned potential)

reaction energy, barrier in kcal/mol
- COC1N[SiH2]1 → C1=N[SiH2]1.CO: 17.6 ± 0.4, 57.0 ± 0.4
- COC(O)CC=O → CO.O=C/C=C/O: 18.3 ± 0.3, 63.1 ± 0.3
- COC(O)(CN)CC1CC1 → CO.NCC(=O)CC1CC1: 14.0 ± 0.7, 47.2 ± 0.7
- COC(C)(O)SC → CO.CSC(C)=O: 0.8 ± 0.5, 40.7 ± 0.5
- COC(C)(O)S → CC(=O)S.CO: 3.6 ± 0.4, 41.6 ± 0.4
- CCCC(O)(OC)[Si](C)(C)C → CCCC(=O)[Si](C)(C)C.CO: 10.9 ± 0.8, 43.9 ± 0.8